Easiest reactions found, calculated (electronic energies, gas phase; products apart; closed-shell steps only)

Reactions of C=COC(/C=C/OC)OC
- CO/C=C/C(CC=O)OC: barrier 28 ± 1 kcal/mol   energy change -12 ± 1 kcal/mol  ([3,3] sigmatropic shift)
- C=CO/C=C\COC.C=O: barrier 51 ± 1 kcal/mol   energy change +19 ± 1 kcal/mol  (loss of formaldehyde)
- C#C.CO/C=C/C(O)OC: barrier 83 ± 1 kcal/mol   energy change +30 ± 1 kcal/mol  (loss of acetylene)

Reactions of NC12CC=C1ON2
- N=C1CC=C1ON: barrier 10 ± 1 kcal/mol   energy change -46 ± 1 kcal/mol
- N=C(N)CC=C=O: barrier 14 ± 2 kcal/mol   energy change -107 ± 1 kcal/mol
- C=CC1=C(N)NO1: barrier 19 ± 1 kcal/mol   energy change -42 ± 1 kcal/mol  (ring opening)

Reactions of C=COC(/C=C/c1ccc(Cl)cc1)C(N)=O
- NC(=O)/C=C\C(CC=O)c1ccc(Cl)cc1: barrier 37 ± 1 kcal/mol   energy change -14 ± 1 kcal/mol  ([3,3] sigmatropic shift)
- C=COC(/C=C/c1ccc(Cl)cc1)C(=N)O: barrier 51 ± 1 kcal/mol   energy change +13 ± 1 kcal/mol  ([1,3] hydrogen shift)

Reactions of OC(S)NS
- OC([S-])[NH2+]S: barrier 32 ± 1 kcal/mol   energy change +17 ± 1 kcal/mol  ([1,3] hydrogen shift)
- O=CNS.S: barrier 32 ± 1 kcal/mol   energy change +2 ± 1 kcal/mol  (loss of hydrogen sulfide)
- NS.OC=S: barrier 34 ± 1 kcal/mol   energy change +9 ± 1 kcal/mol
- O.S=CNS: barrier 36 ± 1 kcal/mol   energy change +1 ± 1 kcal/mol  (loss of water)
- NS.O=CS: barrier 44 ± 1 kcal/mol   energy change +8 ± 1 kcal/mol
- O/C=N/S.S: barrier 46 ± 1 kcal/mol   energy change +8 ± 1 kcal/mol  (loss of hydrogen sulfide)
- O.S/C=N\S: barrier 54 ± 1 kcal/mol   energy change +6 ± 1 kcal/mol  (loss of water)
- O.S/C=N/S: barrier 58 ± 1 kcal/mol   energy change +8 ± 1 kcal/mol  (loss of water)

Reactions of C=COC(/C=C/F)CCl
- O=CCC(F)/C=C/CCl: barrier 30 ± 1 kcal/mol   energy change -18 ± 1 kcal/mol  ([3,3] sigmatropic shift)
- CC=O.F/C=C/C=C\Cl: barrier 47 ± 1 kcal/mol   energy change +2 ± 1 kcal/mol  (loss of acetaldehyde)
- CC=O.F/C=C/C=C/Cl: barrier 48 ± 1 kcal/mol   energy change +3 ± 1 kcal/mol  (loss of acetaldehyde)
- CC=O.FC=C=CCCl: barrier 56 ± 1 kcal/mol   energy change +22 ± 1 kcal/mol  (loss of acetaldehyde)
- C/C=[O+]\[C-](/C=C/F)CCl: barrier 58 ± 1 kcal/mol   energy change +40 ± 2 kcal/mol  ([1,4] hydrogen shift)
- C=COC(=C)/C=C/F.Cl: barrier 67 ± 1 kcal/mol   energy change +12 ± 1 kcal/mol  (loss of hydrogen chloride)

Reactions of CC/C=C(S)/C(C)=C(/Cl)CC
- CC[C@@H]1C(S)=C(C)[C@]1(Cl)CC: barrier 37 ± 1 kcal/mol   energy change +2 ± 1 kcal/mol  (ring closure (ring of 4))
- C/C=C(/Cl)C(C)=C=CCC.S: barrier 68 ± 1 kcal/mol   energy change +35 ± 1 kcal/mol  (loss of hydrogen sulfide)
- C=C(Cl)/C(C)=C(/S)C(C)CC: barrier 74 ± 1 kcal/mol   energy change +4 ± 1 kcal/mol  ([1,5] shift of a group)

Reactions of CN1NSCCC1(C)N
- CN1[NH+]([S-])CCC1(C)N: barrier 64 ± 2 kcal/mol   energy change +11 ± 1 kcal/mol  ([1,2] shift of a group)
- C=NC(C)(N)CCSN: barrier 78 ± 1 kcal/mol   energy change -10 ± 1 kcal/mol
- C=C1CCSNN1C.N: barrier 79 ± 1 kcal/mol   energy change +16 ± 1 kcal/mol  (loss of ammonia)
- C.CN1NSCCC1=N: barrier 86 ± 1 kcal/mol   energy change +11 ± 1 kcal/mol  (loss of methane)
- CCSNN(C)C(C)=N: barrier 87 ± 1 kcal/mol   energy change +4 ± 1 kcal/mol
- C=CC(C)(N)N(C)NS: barrier 90 ± 1 kcal/mol   energy change +22 ± 1 kcal/mol

Reactions of CC[C@@](N)(Br)O[C@@H](C)Cl
- Br.C/C=C(\N)OC(C)Cl: barrier 21 ± 1 kcal/mol   energy change +21 ± 1 kcal/mol  (loss of hydrogen bromide)
- CC=O.CCC(=N)Br.Cl: barrier 26 ± 1 kcal/mol   energy change +25 ± 1 kcal/mol
- CC(Cl)Br.CCC(N)=O: barrier 46 ± 1 kcal/mol   energy change -2 ± 1 kcal/mol
- C[C@@H](Cl)O[C@](C)(N)CBr: barrier 56 ± 1 kcal/mol   energy change 0 ± 1 kcal/mol